Easiest computed reactions found for CC(=O)F, by partner (electronic energies, gas phase; reactants and products apart; closed-shell steps only)

| partner | products | barrier (kcal/mol) | reaction energy (kcal/mol) |
|---|---|---|---|
| phosphoric acid | CC(O)(F)OP(=O)(O)O | 8.4 ± 0.6 | -7.2 ± 0.6 |
| formonitrile oxide | CC1(F)OC=NO1 | 19.8 ± 0.5 | -31.0 ± 0.5 |
| N,N-dimethylvinylamine | CN(C)[C@@H]1C[C@](C)(F)O1 | 24.0 ± 0.6 | -1.1 ± 0.6 |
| aniline | CC(=O)Nc1ccccc1.F | 25.6 ± 0.8 | -6.4 ± 0.8 |
| ammonia | CC(N)=O.F | 25.9 ± 0.3 | -5.4 ± 0.3 |
| ethanol | CCOC(C)=O.F | 26.9 ± 0.5 | -9.6 ± 0.5 |
| cyclopentadiene | C[C@@]1(F)O[C@H]2C=C[C@@H]1C2 | 27.4 ± 0.6 | -0.6 ± 0.6 |
| hydrogen peroxide | CC(=O)OO.F | 28.3 ± 0.4 | -10.0 ± 0.4 |
| hydrogen chloride | CC(=O)Cl.F | 28.6 ± 0.3 | 3.4 ± 0.3 |
| phenol | C[C@@](O)(F)[C@@H]1C=CC=CC1=O | 30.2 ± 0.8 | 10.6 ± 0.8 |
| hydrazoic acid | CC(O)(F)N=[N+]=[N-] | 30.3 ± 0.5 | -2.9 ± 0.5 |
| ozone | O=C(F)COOO | 31.7 ± 2.1 | -37.5 ± 0.7 |
| furan | C[C@@]1(F)O[C@@H]2C=C[C@H]1O2 | 33.2 ± 0.6 | 14.6 ± 0.6 |
| methyl vinyl ether | COC(F)CC(C)=O | 36.7 ± 0.6 | -15.4 ± 0.6 |
| silane | CC(F)O[SiH3] | 40.5 ± 0.3 | -30.5 ± 0.3 |
| nitric acid | CC(O)(F)O[N+](=O)[O-] | 45.4 ± 0.6 | -2.4 ± 0.6 |